Easiest reactions found, calculated (gas phase, electronic energies; reactants and products apart; closed-shell steps only; machine-learned potential)

reaction, reaction energy, barrier (kcal/mol)
CC12C=C1C(F)=C(Cl)OC2=S>>CC1=C([S-])[O+]=C(Cl)C(F)=C=C1  6 ± 1  10 ± 1
CC12C=C1C(F)=C(Cl)OC2=S>>C=C1C=C=C(F)C(Cl)OC1=S  -10 ± 1  43 ± 1
CC12C=C1C(F)=C(Cl)OC2=S>>CC1(Cl)OC(=S)C2=CC2=C1F  7 ± 1  73 ± 1
C/C(F)=C(/N)Cl.CSSC#CBr>>C=C(F)C(N)(Cl)/C(=C/Br)SSC  -42 ± 1  32 ± 1
C/C(F)=C(/N)Cl.CSSC#CBr>>C=C(F)C(N)(Cl)/C(Br)=C/SSC  -44 ± 1  32 ± 1
C=C1C[C@H]2CC[C@]1(C)[C@@H](O)C2>>CC1=C(C)CC(CC=O)CC1  4 ± 1  38 ± 1
C=C1C[C@H]2CC[C@]1(C)[C@@H](O)C2>>C=C(C)[C@]1(C)CC=CC[C@@H]1O  17 ± 1  72 ± 1
C=C1C[C@H]2CC[C@]1(C)[C@@H](O)C2>>C=C1C[C@H](CC=O)CC[C@H]1C  6 ± 1  87 ± 1
C=C1C[C@H]2CC[C@]1(C)[C@@H](O)C2>>C=C1C[C@H](C)CC[C@]1(C)C=O  4 ± 1  87 ± 1
C=C1C[C@H]2CC[C@]1(C)[C@@H](O)C2>>C=C1CCC(CCO)CC1=C  18 ± 1  110 ± 1
C/C=C1/[C@H](C)[C@@]1(CO)/N=C\N>>C/C=C(CC)\C(CO)=N\C=N  -17 ± 1  38 ± 1
CO/C(C)=C(/C)ON(C)C>>C=C=C(C)OC.CN(C)O  28 ± 1  82 ± 1
C=C(CCCC)NCO>>C=O.CCCCC(C)=N  15 ± 1  35 ± 1
C=C(CCCC)NCO>>C=NC(=C)CCCC.O  15 ± 1  61 ± 1
C=C(CCCC)NCO>>C=C(C)NCO.C=CC  24 ± 1  65 ± 1
C=C(CCCC)NCO>>C=C([CH-]CCC)[NH2+]CO  59 ± 1  79 ± 1
C=C(CCCC)NCO>>CCCCC1COCN1  -1 ± 1  84 ± 1
C=C1CNP1.O=C1SNC1=S>>O=C1SNC1(S)CC1=PNC1  -26 ± 1  9 ± 1
C=C1CNP1.O=C1SNC1=S>>C1NPC12CSC1=C(O2)SN1  -5 ± 1  25 ± 1
C=C1CNP1.O=C1SNC1=S>>OC1(CC2=[PH]3NC23)SNC1=S  -21 ± 1  27 ± 1
C=C1CNP1.O=C1SNC1=S>>CC1=[PH]2NC12.O=C1SN=C1S  0 ± 1  32 ± 1
CC(=C=S)SB1CO1>>CC(=S)C(=S)B1CO1  6 ± 1  26 ± 2
CC(=C=S)SB1CO1>>CC1(CB=O)SC1=S  -35 ± 1  29 ± 1